Calculated reactions (electronic energies, gas phase; reactants and products apart; closed-shell steps only; from a machine-learned potential)

C=C(OC)[CH:3]=[O:4].ClN1O[CH:2]=C[CH2:1]1>>C=C(OC)[C@H:3]([C@H:2]1C=[CH:1]N(Cl)O1)[OH:4]
broken C1–H5; formed C2–C3, H5–O4
energy change -73 ± 4 kJ/mol   barrier 162 ± 4 kJ/mol

* * *

COC(C(C)C)[CH2:1][CH2:2][OH:3]>>COC(C(C)C)[CH:1]=[CH2:2].[OH2:3]
broken C1–H4, C2–O3; formed O3–H4
energy change 46 ± 2 kJ/mol   barrier 297 ± 2 kJ/mol

C[O:1][CH:2](CCO)[CH:3](C)C>>C[C:3](C)=[CH:2]CCO.C[OH:1]
broken O1–C2, C3–H4; formed O1–H4
energy change 58 ± 2 kJ/mol   barrier 299 ± 2 kJ/mol

COC(C(C)C)[CH2:1][CH2:2][OH:3]>>COC(C(C)C)[CH3:1].[CH2:2]=[O:3]
broken C1–C2, O3–H4; formed C1–H4
energy change 76 ± 2 kJ/mol   barrier 390 ± 2 kJ/mol

COC(C[CH2:1][OH:2])C(C)[CH3:3]>>CO[C@H]1C[CH2:1][CH2:3][C@H]1C.[OH2:2]
broken C1–O2, C3–H4; formed C1–C3, O2–H4
energy change -18 ± 2 kJ/mol   barrier 437 ± 2 kJ/mol

* * *

CCN=C=[O+:1][C:2](C)(C)[CH3:3]>>CCN=C=[O+:1][CH2:3][CH:2](C)C
broken O1–C2, C3–H4; formed O1–C3, C2–H4
energy change 45 ± 3 kJ/mol   barrier 110 ± 3 kJ/mol

* * *

CC(C)C#C[C:1](N)([OH:2])[OH:3]>>CC(C)C#C[C:1](N)=[O:2].[OH2:3]
broken C1–O3, O2–H4; formed O3–H4
energy change -24 ± 3 kJ/mol   barrier 152 ± 3 kJ/mol

CC(C)C#C[C:1](O)([NH2:2])[OH:3]>>CC(C)C#C[C:1](O)=[O:3].[NH3:2]
broken C1–N2, O3–H4; formed N2–H4
energy change -15 ± 3 kJ/mol   barrier 156 ± 3 kJ/mol

CC(C)C#[C:1][C:2](N)(O)[OH:3]>>CC(C)C#[CH:1].N[C:2](O)=[O:3]
broken C1–C2, O3–H4; formed C1–H4
energy change -47 ± 3 kJ/mol   barrier 204 ± 3 kJ/mol

CC(C)C#C[C:1](O)([NH2:2])[OH:3]>>CC(C)C#C[C:1](O)=[NH:2].[OH2:3]
broken C1–O3, N2–H4; formed O3–H4
energy change 21 ± 3 kJ/mol   barrier 227 ± 3 kJ/mol

CC(C)[C:1]#C[C:2](N)(O)[OH:3]>>CC(C)[C:1](=C=[C:2](N)O)[OH:3]
broken C2–O3; formed C1–O3
energy change -1 ± 3 kJ/mol   barrier 261 ± 3 kJ/mol

C[CH:1](C)C#C[C:2](N)(O)[OH:3]>>C[C:1](C)=C=C=[C:2](N)O.[OH2:3]
broken C1–H4, C2–O3; formed O3–H4
energy change 88 ± 3 kJ/mol   barrier 276 ± 3 kJ/mol

* * *

C[Si]1(Cl)C(=[CH2:3])[CH2:4]1.O=N[C:2](CF)=[NH:1]>>C[Si@]1(Cl)C([CH2:3][C@@:2](CF)(N=O)[NH2:1])=[CH:4]1
broken C4–H5; formed N1–H5, C2–C3
energy change -141 ± 4 kJ/mol   barrier 88 ± 4 kJ/mol

C[Si]1(Cl)C(=[CH2:3])[CH2:4]1.O=N[C:2](CF)=[NH:1]>>C[Si@]1(Cl)C([CH2:3][C@:2](CF)(N=O)[NH2:1])=[CH:4]1
broken C4–H5; formed N1–H5, C2–C3
energy change -131 ± 4 kJ/mol   barrier 96 ± 4 kJ/mol

C=[C:3]1C[Si:4]1(C)Cl.O=N[C:2](CF)=[NH:1]>>C=[C:3]1C[Si@:4](C)(Cl)[NH:1][C@:2]1(CF)N=O
broken C3–Si4; formed N1–Si4, C2–C3
energy change -353 ± 4 kJ/mol   barrier 102 ± 4 kJ/mol

* * *

[OH+]=C1CC[C@@H](F)[C@:2]12S[BH2-:1]2>>OC1=[C:2](S[BH2:1])C(F)CC1
broken B1–C2
energy change -26 ± 3 kJ/mol   barrier 43 ± 3 kJ/mol

[OH+]=[C:2]1CC[C@@H](F)[C@]12S[BH2-:1]2>>O[C@@H:2]1CC[C@@H](F)[C@]12S[BH:1]2
broken B1–H3; formed C2–H3
energy change -20 ± 3 kJ/mol   barrier 125 ± 3 kJ/mol

F[C@@H]1C[CH2:3][C:1](=[OH+:2])[C@]12[BH2-]S2>>F[C@H](C[CH3:3])[C@]1([C:1]#[O+:2])[BH2-]S1
broken C1–C3, O2–H4; formed C3–H4
energy change 43 ± 3 kJ/mol   barrier 370 ± 3 kJ/mol